Easiest calculated reactions found for N=COc1ccccc1, by partner (electronic energies, gas phase; relative to separate molecules; closed-shell steps only; ±0.9 kcal/mol)

- hydrogen chloride → NC(Cl)Oc1ccccc1 (barrier 11.2 kcal/mol, reaction energy -11.5 kcal/mol)
- acetic acid → CC(=O)OC(N)Oc1ccccc1 (barrier 16.5 kcal/mol, reaction energy -12.1 kcal/mol)
- 1,3-butadiene → C=C[C@@H]1C[C@@H]2C=C[C@H]1C=C2OC=N (barrier 36.6 kcal/mol, reaction energy 3.7 kcal/mol)
- vinyl alcohol → N=CO[C@]12C=C[C@H](C=C1)C[C@@H]2O (barrier 37.1 kcal/mol, reaction energy 2.3 kcal/mol)
- N,N-dimethylvinylamine → CN(C)[C@@H]1C[C@H]2C=C[C@@H]1C=C2OC=N (barrier 38.7 kcal/mol, reaction energy 6.7 kcal/mol)
- water → NC(O)Oc1ccccc1 (barrier 39.2 kcal/mol, reaction energy -13.0 kcal/mol)
- dimethylborane → CB(C)C1C=CCC=C1OC=N (barrier 41.0 kcal/mol, reaction energy -1.0 kcal/mol)
- hydrogen cyanide → N=CO[C@]12C=C[C@H](C=C1)C=N2 (barrier 44.3 kcal/mol, reaction energy 21.4 kcal/mol)
- methyl vinyl ether → COC(Cc1ccccc1)NC=O (barrier 65.1 kcal/mol, reaction energy -45.9 kcal/mol)